Isomers by computed energy, kJ/mol (gas phase, no zero-point energy; best shapes found; machine-learned potential)

isomer,energy
CC1=C(F)P(N)C(C)CO1,0
C=C(C)P(N)C(F)C(C)=O,9 ± 3
C=CCOC(C)/C(F)=P/N,123 ± 3

isomer,energy
CON(CCN=O)C(=O)O,0
CCN(ON=O)C(=O)OC,12 ± 3
CCN(OC)C(=O)ON=O,52 ± 3

isomer,energy
C=C(OC)C(C)=O,0
C=C(O)C(=C)OC,45 ± 1
COC1=C(C)OC1,143 ± 1

isomer,energy
C=C=C(F)CC(C)(C)OC=O,0
C#CC1(F)CC(C)(C)OCO1,30 ± 3
CC1(C)CC(=C=CF)OCO1,57 ± 3
C#CC(F)(CC(=C)C)OCO,90 ± 3
C#CC(F)(C=C(C)C)OCO,95 ± 3

isomer,energy
C=C(CC(=N)CC)O[SiH2]CC,0
CCC(=N)C[C@@]1(C)O[C@@H](C)[SiH2]1,149 ± 3
C=C(CC(=N)CC)OC(C)[SiH3],175 ± 3

isomer,energy
C=C(F)C1=C(C)C(F)C1,0
C=C(F)C(C)(F)C#CC,47 ± 3
C=C=C1C[C@@H](F)[C@@]1(C)F,63 ± 3